Calculated relative energies of isomers, kJ/mol (gas phase, no zero-point energy; best shapes found; ±3 kJ/mol)

isomer,energy
O=C1COPC1Cl,0
OC1=COPC1Cl,35
O=C1COC1PCl,70
O=CCO/P=C/Cl,86
O[C@]12COP1[C@H]2Cl,98
OC12CO[PH]1=C2Cl,257

isomer,energy
CC1=C(C#N)C(Cl)=NC1,0
CC1C=C(C#N)C(Cl)=N1,14
CC1C=NC(Cl)=C1C#N,26
CC1=CN=C(Cl)C1C#N,35
CC1(C#N)C=CN=C1Cl,42
N#C[C@H]1C(Cl)=N[C@@H]2C[C@@H]21,77

isomer,energy
CC1(C)O[C@@H]([SiH3])C[C@@]1(C)F,0
C[C@@H]1CO[C@@H]([SiH3])C[C@@]1(C)F,4
C=C(C)[C@](C)(F)C[C@@H](O)[SiH3],60

isomer,energy
CC1=N[C@H](C)[C@@H](C=O)[C@]1(C)F,0
C/C=C(\C=O)C(C)(F)C(C)=N,67
C=C(N)C(C)(F)/C(C=O)=C/C,87